Easiest reactions found, calculated (electronic energies, gas phase; reactants and products apart; closed-shell steps only; machine-learned potential, ±0.7 kcal/mol)

Reactant: CC1=NN/C(=C(/C)O)C1
Product: C=C=C1CC(C)=NN1.O
Reaction energy: 30.8 kcal/mol
Barrier: 81.0 kcal/mol

Reactant: CC1=NN/C(=C(/C)O)C1
Product: C=C1CC(C(C)O)=[NH+][N-]1
Reaction energy: 25.6 kcal/mol
Barrier: 93.8 kcal/mol

---

Reactant: CCC#COC.NC1(C=S)CO1
Product: CC/C=C(/NC1(C=S)CO1)OC
Reaction energy: -41.5 kcal/mol
Barrier: 54.8 kcal/mol

Reactant: CCC#COC.NC1(C=S)CO1
Product: CC[C@@H]([C]OC)N[C@@]1(C=S)CO1
Reaction energy: 11.5 kcal/mol
Barrier: 63.0 kcal/mol